Calculated barriers for different R in [R]C1=CC(OC(C)=O)C1 (ring opening) (gas phase, no zero-point energy; lowest routes found)

R = 4-fluorophenyl: CC(=O)OC1C=C(c2ccc(F)cc2)C1 → C=C(/C=C/OC(C)=O)c1ccc(F)cc1

| R | barrier (kcal/mol) | reaction energy (kcal/mol) |
|---|---|---|
| H | 30.3 ± 0.3 | -10.6 ± 0.3 |
| 4-fluorophenyl | 30.8 ± 1.1 | -3.9 ± 1.1 |
| amino | 31.6 ± 0.6 | -5.8 ± 0.6 |
| methylthio | 31.6 ± 0.7 | -4.1 ± 0.7 |
| acetoxy | 31.8 ± 0.5 | -5.6 ± 0.5 |
| isopropyl | 32.9 ± 0.4 | -4.6 ± 0.4 |